[1,3] hydrogen shift, calculated reaction energy and barrier (electronic energies, gas phase; closed-shell steps only; ±0.6 kcal/mol)

reaction energy, barrier in kcal/mol
C/N=C1/NSNCC1C>>CNC1=NSNCC1C  -10.1  40.5
N=C(O)C#[N+]S[BH2-]N=C=O>>NC(=O)C#[N+]S[BH2-]N=C=O  -6.2  44.3
CC1C(N)=NC=CN1OCO>>CC1C(=N)NC=CN1OCO  1.1  46.2
N#CCC(=O)C1O[SiH2]1>>N#C/C=C(/O)C1O[SiH2]1  3.4  59.6
CC/C(C)=C(/N)OC>>CCC(C)C(=N)OC  -14.4  59.9
C=CS(=O)(=O)CCC(F)F>>C=CS(=O)(O)=CCC(F)F  45.3  63.5
CCC1=CCCN=C1C>>C=C1NCCC=C1CC  3.9  65.2
C=CS(=O)(=O)CCN>>C=CS(=O)(O)=CCN  47.6  66.0
CC=C=N/N=C(/C)F>>C=C/C=N\N=C(\C)F  -13.1  73.6
CCOC(N)(CC)CNC>>CCOC([NH3+])([CH-]NC)CC  76.0  79.5
CC1=C=CNC(=O)/C1=N\O>>CC1=CC=NC(=O)/C1=N\O  -41.0  84.7